Loss of formaldehyde: 12 computed examples (gas phase, electronic energies; products apart, ions in contact; closed-shell steps only)

reaction energy in kJ/mol
- CC(C)(C)C(=O)CCO → C=C(O)C(C)(C)C.C=O: 132 ± 2
- CC(C)(CO)C(Cl)C#N → C=O.CC(C)C(Cl)C#N: 87 ± 3
- CC(C)/C(=C/N=O)CCO → C=C(CN=O)C(C)C.C=O: 105 ± 3
- COC(F)(C#CO)C(C)=O → C=O.CC(=O)C(F)=C=CO: 26 ± 3
- C=CC(CF)OC → C/C=C\CF.C=O: 40 ± 2
- C=C(C)C(N)(O)CO → C=O.CC(C)=C(N)O: 78 ± 2
- C=CC(CF)OC → C/C=C/CF.C=O: 33 ± 2
- C=C(OC)C(N)OC → C=O.CO/C(C)=C\N: 57 ± 2
- OCNCN1NO1 → C=O.NCN1NO1: 77 ± 2
- CC(=S)C(C)CO → C=O.CCC(C)=S: 81 ± 2
- COCOC(=[OH+])C[Si](C)(C)C → C=O.C=[O+]C(O)C[Si](C)(C)C: 183 ± 3
- CC=C=CC#CN(C)OC → C=O.CC=C=CC=C=NC: -154 ± 3